Calculated reactions, lowest barriers found (electronic energies, gas phase; relative to separate molecules; products apart, ions in contact; closed-shell steps only)

reaction, reaction energy, barrier (kcal/mol)
Cl.O=C(O)C/C=C\CCl>>OC(O)(Cl)C/C=C\CCl  4 ± 1  23 ± 1
Cl.O=C(O)C/C=C\CCl>>O.O=C(Cl)C/C=C\CCl  9 ± 1  30 ± 1
Cl.O=C(O)C/C=C\CCl>>O=C(O)CC(Cl)CCCl  -21 ± 1  37 ± 1
Cl.O=C(O)C/C=C\CCl>>O=C(O)CCC(Cl)CCl  -22 ± 1  38 ± 1
CC(=O)/C=C\CCl.c1ccoc1>>CC(=O)[C@@H]1[C@H](CCl)[C@H]2C=C[C@@H]1O2  -12 ± 1  18 ± 1
CC(=O)/C=C\CCl.c1ccoc1>>C=C(/C=C\CCl)OC1CC=CO1  6 ± 1  45 ± 1
CC(=O)/C=C\CCl.c1ccoc1>>O=C(/C=C\CCl)CC1C=CCO1  -3 ± 1  58 ± 1
CC(=O)/C=C\CCl.c1ccoc1>>C/C(=C/CCCl)Oc1ccoc1  -2 ± 1  67 ± 1
CC(=C=C(N)ON)SN>>C/C(C#CN)=[S+]/N.N[O-]  43 ± 2  48 ± 2